Calculated reactions, lowest barriers found (gas phase, electronic energies; products apart; closed-shell steps only)

Reactant: C=C[C@@H](O)[C@@H]1CO1
Product: C=CC(O)CC=O
Reaction energy: -22.9 ± 0.3 kcal/mol
Barrier: 63.5 ± 2.0 kcal/mol

Reactant: C=C[C@@H](O)[C@@H]1CO1
Product: C=CC(O)C(C)=O
Reaction energy: -28.9 ± 0.3 kcal/mol
Barrier: 63.6 ± 2.0 kcal/mol

Reactant: C=C[C@@H](O)[C@@H]1CO1
Product: C1CO1.C=CC=O
Reaction energy: 15.9 ± 0.3 kcal/mol
Barrier: 85.3 ± 0.3 kcal/mol